Calculated barriers (gas phase, no zero-point energy; ±0.02 eV)

From C=C(OCC)B(C)O

| product | barrier (eV) | kind |
|---|---|---|
| CCOC1(C)OB1C | 2.27 |  |
| C=C.CB(O)C(C)=O | 2.47 | loss of ethylene |
| C=[B-](O)/C(C)=[O+]\CC | 3.01 | [1,4] hydrogen shift |
| C=CB(C)O.CC=O | 4.06 | loss of acetaldehyde |